Calculated reactions, lowest barriers found (electronic energies, gas phase; relative to separate molecules; ±0.03 eV)

From CO.N=C=NCCN
→ COC(=N)NCCN: barrier 1.47 eV, reaction energy -1.15 eV
From CN=C=N.Nc1ccccc1
→ CNC(=N)C1C=CC=CC1=N: barrier 1.73 eV, reaction energy 0.05 eV
→ CN1C(=N)[C@H]2C=C[C@]1(N)C=C2: barrier 1.78 eV, reaction energy 0.53 eV
→ C/N=C1/N[C@]2(N)C=C[C@H]1C=C2: barrier 2.01 eV, reaction energy 0.69 eV
→ CN1C(=N)[C@@H]2C=C[C@H]1C(N)=C2: barrier 2.17 eV, reaction energy 0.46 eV
→ C=NC(=N)C1(N)C=CC=CC1: barrier 2.67 eV, reaction energy 0.76 eV
→ CN=C=NC1C=CC(N)=CC1: barrier 2.81 eV, reaction energy 0.67 eV
→ C/N=C/NC1C=CC=CC1=N: barrier 2.92 eV, reaction energy 0.43 eV
From N=C=NCS.OO
→ N=C(NCS)OO: barrier 1.54 eV, reaction energy -1.15 eV
From CN(C)/C(O)=C\O
→ C[NH+](C)/C([O-])=C\O: barrier 1.50 eV, reaction energy 0.67 eV